Easiest reactions found, calculated (gas phase, no zero-point energy; reactants and products apart; closed-shell steps only; from a machine-learned potential)

**Cc1nn(C)[nH]s[nH]1**
→ C/N=N/C(C)=N.N=S: energy change 20.4 ± 2.1 kcal/mol   barrier 24.7 ± 0.6 kcal/mol  (retro-[4+2] cycloaddition)
→ CC1=NN(C)[NH2+]S[N-]1: energy change 27.5 ± 0.6 kcal/mol   barrier 51.3 ± 0.6 kcal/mol  (hydrogen shift)
→ C=C1NSNN(C)N1: energy change 14.2 ± 0.6 kcal/mol   barrier 66.2 ± 0.6 kcal/mol  ([1,3] hydrogen shift)

---

**CC(C)=CF.Cc1cncp1Cl**
→ CC1(C)[C@H]2N=C[C@@](C)([C@H]1F)P2Cl: energy change -32.3 ± 0.8 kcal/mol   barrier 16.4 ± 0.8 kcal/mol  ([4+2] cycloaddition)
→ CC1(C)[C@H](F)[C@@]2(C)C=N[C@@H]1P2Cl: energy change -31.3 ± 0.8 kcal/mol   barrier 23.5 ± 0.8 kcal/mol  ([4+2] cycloaddition)
→ C/C(=C/F)CC1(C)C=NCP1Cl: energy change -21.8 ± 0.8 kcal/mol   barrier 45.0 ± 2.2 kcal/mol  (addition)

---

**C#CN1CSNOC1(C)F**
→ C#CN1CSNOC1=C.F: energy change 26.6 ± 0.7 kcal/mol   barrier 52.0 ± 0.7 kcal/mol  (loss of hydrogen fluoride)
→ C=C1N2OC(C)(F)N1CS2: energy change -25.1 ± 0.7 kcal/mol   barrier 56.7 ± 0.7 kcal/mol
→ C=C=NCSNOC(=C)F: energy change 8.0 ± 0.8 kcal/mol   barrier 58.2 ± 0.8 kcal/mol
→ FC12CC[C]N1CSNO2: energy change -5.1 ± 0.7 kcal/mol   barrier 60.5 ± 0.7 kcal/mol
→ C#CN(CSNO)C(=C)F: energy change 20.0 ± 0.7 kcal/mol   barrier 69.5 ± 0.7 kcal/mol

---

**C=NC(=C)CC(C)(C)C**
→ CC(C)(C)CC1=NCC1: energy change 0.6 ± 0.6 kcal/mol   barrier 36.5 ± 0.6 kcal/mol  (ring closure (ring of 4))
→ C/N=C1/CC1C(C)(C)C: energy change 17.5 ± 0.6 kcal/mol   barrier 71.0 ± 2.1 kcal/mol
→ C/N=C1\CCC(C)(C)C1: energy change -19.1 ± 0.6 kcal/mol   barrier 73.2 ± 2.1 kcal/mol
→ C=C1C(C(C)(C)C)N1C: energy change 21.0 ± 0.6 kcal/mol   barrier 75.1 ± 2.1 kcal/mol
→ [CH]NC(=C)CC(C)(C)C: energy change 37.8 ± 0.6 kcal/mol   barrier 84.3 ± 0.6 kcal/mol  ([1,2] hydrogen shift)

---

**CC1(N)BCC=C1O**
→ [NH2+]=C1C[BH2-]CC=C1O: energy change 8.5 ± 0.6 kcal/mol   barrier 26.8 ± 0.6 kcal/mol
→ NC1=C(O)CCBC1: energy change -9.8 ± 0.6 kcal/mol   barrier 60.7 ± 0.6 kcal/mol

---

**C=C/C(N=O)=C(\C)CC**
→ C=CC(=N/O)/C(C)=C/C: energy change -16.1 ± 0.6 kcal/mol   barrier 21.2 ± 0.6 kcal/mol  ([1,5] hydrogen shift)
→ C/C=C(/N=O)C1(C)CC1: energy change 4.0 ± 0.6 kcal/mol   barrier 65.1 ± 0.6 kcal/mol
→ C=CC1=NOCCC1C: energy change -20.8 ± 0.6 kcal/mol   barrier 70.3 ± 0.7 kcal/mol

---

**C/C=C(\CC)ON(C)C**
→ C=NC.CCC(=O)CC: energy change -29.6 ± 0.6 kcal/mol   barrier 26.8 ± 0.6 kcal/mol
→ CCC(=O)C(C)N(C)C: energy change -42.7 ± 0.6 kcal/mol   barrier 32.9 ± 2.1 kcal/mol  ([1,3] shift of a group)
→ C.C=CC(=C)ON(C)C: energy change 18.4 ± 0.6 kcal/mol   barrier 82.8 ± 2.1 kcal/mol  (loss of methane)

---

**CNC(=O)/C=C(/C)N**
→ C[NH2+]/C([O-])=C\C(C)=N: energy change 28.5 ± 0.6 kcal/mol   barrier 29.1 ± 0.6 kcal/mol  ([1,5] hydrogen shift)
→ C/N=C(O)\C=C(\C)N: energy change 16.5 ± 0.6 kcal/mol   barrier 51.2 ± 0.6 kcal/mol  ([1,3] hydrogen shift)
→ C/N=C(\O)CC(C)=N: energy change 18.1 ± 0.6 kcal/mol   barrier 64.3 ± 0.6 kcal/mol
→ CNC(=O)CC(C)=N: energy change 5.5 ± 0.6 kcal/mol   barrier 66.0 ± 0.6 kcal/mol